Computed reactions, easiest found (electronic energies, gas phase; reactants and products apart; closed-shell steps only)

CC(=O)NPO.CC1CCP1

| product | barrier (eV) | reaction energy (eV) |
|---|---|---|
| CCC(C)PCC(=O)NPO | 3.95 ± 0.04 | -0.86 ± 0.03 |


C=CC/N=N/N.CP(C)Cl

| product | barrier (eV) | reaction energy (eV) |
|---|---|---|
| CCC(C/N=N/N)P(C)Cl | 2.18 ± 0.03 | -1.00 ± 0.03 |


C/C(Cl)=C(/Br)OC(C)(C)S

| product | barrier (eV) | reaction energy (eV) |
|---|---|---|
| CC(C)=S.CC(Cl)C(=O)Br | 1.17 ± 0.03 | -0.23 ± 0.03 |
| C=C(C)S.CC(Cl)C(=O)Br | 1.46 ± 0.03 | -0.04 ± 0.03 |
| C/C(Cl)=C(\O)Br.CC(C)=S | 1.81 ± 0.03 | 0.53 ± 0.03 |
| C=C(C)O/C(Br)=C(\C)Cl.S | 2.71 ± 0.03 | 0.82 ± 0.03 |


C/C=C(/C)OC(N)=S

| product | barrier (eV) | reaction energy (eV) |
|---|---|---|
| C/C=C(/C)OC(=N)S | 1.78 ± 0.02 | 0.56 ± 0.02 |
| CC(=O)C(C)S[C]N | 2.22 ± 0.02 | 1.26 ± 0.02 |
| C/C=C(/C)O.N=C=S | 2.32 ± 0.02 | 0.66 ± 0.02 |
| C=C=CC.NC(=O)S | 2.39 ± 0.02 | 1.17 ± 0.02 |
| C=C1O[C@@H](N)S[C@H]1C | 3.27 ± 0.03 | 0.33 ± 0.02 |


C1=CNOC1.NNC(N)PO

| product | barrier (eV) | reaction energy (eV) |
|---|---|---|
| NN[C@@H](N)P(O)[C@H]1CNOC1 | 1.45 ± 0.04 | -1.24 ± 0.03 |


C=C(CN)NN(C)O

| product | barrier (eV) | reaction energy (eV) |
|---|---|---|
| C=NO.CC(=N)CN | 1.84 ± 0.03 | -0.32 ± 0.02 |
| C=C(CN)/N=N/C.O | 1.96 ± 0.03 | -0.75 ± 0.02 |
| CC(=N)CN.CN=O | 1.96 ± 0.03 | 0.24 ± 0.02 |
| C=C(N)CN.CN=O | 2.17 ± 0.02 | 0.37 ± 0.02 |
| C/C(CN)=N/N(C)O | 2.56 ± 0.03 | -0.12 ± 0.03 |


CC(O)(C=N)CCP

| product | barrier (eV) | reaction energy (eV) |
|---|---|---|
| C[C@@]1(CCP)O[C@@H]1N | 1.98 ± 0.02 | 0.50 ± 0.02 |
| C/C(O)=C/N.C=CP | 2.31 ± 0.02 | 1.09 ± 0.02 |
| CC1(O)CCPNC1 | 2.57 ± 0.02 | -0.89 ± 0.02 |
| C=C(C=N)CCP.O | 3.02 ± 0.02 | 0.67 ± 0.02 |
| CC(=C=N)CCP.O | 3.47 ± 0.03 | 0.99 ± 0.02 |
| CC(=O)C=N.CCP | 4.05 ± 0.02 | 0.58 ± 0.02 |
| C#N.CC(O)CCP | 4.13 ± 0.09 | 0.55 ± 0.02 |


C[C@@H]1N[C@@H]2N[C@@H]21

| product | barrier (eV) | reaction energy (eV) |
|---|---|---|
| CC1[CH-][NH+]=CN1 | 1.82 ± 0.09 | 0.06 ± 0.02 |
| C/C=[NH+]\[CH-]C=N | 1.82 ± 0.02 | -0.56 ± 0.02 |
| C[C@H](N)[C@@H]1C=N1 | 2.26 ± 0.02 | -0.20 ± 0.02 |
| C/C=C/NC=N | 2.43 ± 0.09 | -1.57 ± 0.02 |
| CC1CN=CN1 | 2.51 ± 0.02 | -1.97 ± 0.02 |
| C[C@@H]1N=C[C@@H]1N | 2.57 ± 0.02 | -0.78 ± 0.02 |
| CC1C=NCN1 | 2.88 ± 0.02 | -1.62 ± 0.02 |
| C=CNC1[CH-][NH2+]1 | 2.94 ± 0.02 | 1.74 ± 0.02 |